Calculated reaction energies (gas phase, no zero-point energy; relative to separate molecules; products apart, ions in contact; closed-shell steps only; from a machine-learned potential)

**CC(=O)N1NO1.CCN(C)C**
1. CN(C)CCC(C)(O)N1NO1; ΔE -14 ± 1 kcal/mol

**CONCC(C)(C)C**
1. CC(C)(C)C=N.CO; ΔE -22 ± 1 kcal/mol
2. C[NH+]([O-])CC(C)(C)C; ΔE 10 ± 1 kcal/mol
3. COCNC(C)(C)C; ΔE -29 ± 1 kcal/mol

**C=C(SC)C(OC)SC**
1. C=O.CS/C=C(/C)SC; ΔE 9 ± 1 kcal/mol
2. C=C(C=O)SC.CSC; ΔE 1 ± 1 kcal/mol

**C=C[C@H](C=S)[C@H](C)F**
1. C=C/C(C=S)=C\C.F; ΔE 9 ± 1 kcal/mol
2. C/C=C\C=S.C=CF; ΔE 22 ± 1 kcal/mol
3. C=CC(C=C)C=S.F; ΔE 17 ± 1 kcal/mol
4. C=C/C=C/C.FC=S; ΔE 18 ± 1 kcal/mol

**CC(C)=C(C)C(N)CF**
1. CC(C)=C(C)CC=N.F; ΔE 6 ± 1 kcal/mol
2. C=C(N)C(C)=C(C)C.F; ΔE 6 ± 1 kcal/mol
3. C=C(C)/C(C)=C/N.CF; ΔE 18 ± 1 kcal/mol
4. CC(C)[C@]1(C)N[C@H]1CF; ΔE 9 ± 1 kcal/mol
5. CC(C)[C@]1(C)N[C@@H]1CF; ΔE 8 ± 1 kcal/mol

**CC[C@H]1C=C(C#N)C[C@@]1(N)Cl**
1. CCC1C=C(C#N)CC1=N.Cl; ΔE 14 ± 1 kcal/mol
2. CCC1=C(Cl)CC(C#N)=C1.N; ΔE 13 ± 1 kcal/mol
3. C=C(C#N)CC(CC)C(=N)Cl; ΔE 12 ± 1 kcal/mol
4. CCC/C=C(/C#N)CC(=N)Cl; ΔE 12 ± 1 kcal/mol
5. N#C[C@@]12CC[C@@H](C1)[C@](N)(Cl)C2; ΔE -12 ± 1 kcal/mol

**CCOC(=O)/C(O)=C\CC=N**
1. CCO.N=CCC=C=O.[C-]#[O+]; ΔE 35 ± 1 kcal/mol

**N/C=C/N=C1\CNNCS1**
1. C=NNCC(=S)N/C=C/N; ΔE -4 ± 1 kcal/mol
2. NC1/C=N\C(=S)CNNC1; ΔE 0 ± 1 kcal/mol
3. N=C/C(=N\C=C\N)SCN; ΔE -13 ± 1 kcal/mol

**CC1=C[C@H](N)N(C)[C@@H]1C**
1. CNC(C)/C(C)=C\C=N; ΔE 14 ± 1 kcal/mol
2. C=C/C(C)=C\C(N)NC; ΔE 17 ± 1 kcal/mol
3. CC#CC(N)N(C)CC; ΔE 36 ± 1 kcal/mol

**C=C(N=O)N(C)C1=CC1**
1. C=C1[N-]OC2CC2=[N+]1C; ΔE 14 ± 2 kcal/mol
2. C[N+]1=C2CC2C/C1=N/[O-]; ΔE -4 ± 2 kcal/mol
3. C=C[N+](C)=C1C=C1.[N-]=O; ΔE 34 ± 2 kcal/mol

**C/C=C/CF.N=CSC1CC1**
1. C[C@H](/C=C\F)[C@H](N)SC1CC1; ΔE -16 ± 1 kcal/mol
2. C=CC(CF)NCSC1CC1; ΔE -6 ± 1 kcal/mol

**F/C(Cl)=N\C1CN1**
1. N=C/C=N\C(F)Cl; ΔE -10 ± 1 kcal/mol